Isomers, calculated energies in kcal/mol (gas phase, no zero-point energy; best shapes found; machine-learned potential, ±0.6 kcal/mol)

| isomer | energy |
|---|---|
| CC1=NCNC(C)(C)C1 | 0.0 |
| C=C1CC(C)(C)NCN1 | 6.8 |
| C=NC(C)(C)CC(C)=N | 17.1 |
| C=NC(C)(C)CC(=C)N | 18.4 |
| C=C(C)CC(=C)NCN | 20.1 |
| C=C(C)NCNC(=C)C | 21.2 |
| CC12CC[C-](C1)[NH2+]CN2 | 66.3 |

| isomer | energy |
|---|---|
| C=C(OC=O)C(C)=N | 0.0 |
| C=C1OCON=C1C | 35.5 |
| C=C1NOCOC1=C | 53.0 |
| C#C/C(C)=N\OCO | 61.3 |

| isomer | energy |
|---|---|
| CS[C@@]1(Cl)C[C@H](C)[C@@H](N)C1 | 0.0 |
| CS[C@@H]1C[C@H](C)[C@@H](N)[C@@H]1Cl | 0.3 |
| CS[C@@H](CCl)C[C@H](C)C=N | 14.0 |
| CCC[C@@H](SC)[C@@H](Cl)C=N | 14.8 |

| isomer | energy |
|---|---|
| OCN(CO)CCl | 0.0 |
| CN(CCl)OCO | 35.8 |
| CN(CCl)COO | 62.7 |

| isomer | energy |
|---|---|
| CC(N)(N)C(=O)[SiH3] | 0.0 |
| CC(=N)C(N)(O)[SiH3] | 2.9 |
| C[C@@]1(N)N[C@]1(O)[SiH3] | 18.1 |

| isomer | energy |
|---|---|
| O=C(CO)NCCO | 0.0 |
| OCC1(O)NCCO1 | 8.7 |
| OCC/N=C(/O)CO | 14.8 |